Lowest calculated barriers found (gas phase, no zero-point energy; products apart; closed-shell steps only; from a machine-learned potential, ±0.6 kcal/mol)

product, barrier, reaction energy (kcal/mol)

Start: C/C=C(/OC)C(C)NC
C/C=C(/CC)OC.C=N	58.2	19.0
CC[C@@]1(OC)[C@@H](C)N1C	74.8	9.6
CC#CC(C)NC.CO	83.2	30.4
C.C=C/C(=C\NC)OC	84.2	20.6
C.C/C=C(\C=N\C)OC	105.8	14.3